Isomers, calculated energies in kcal/mol (gas phase, no zero-point energy; best shapes found; machine-learned potential)

| isomer | energy |
|---|---|
| CC1(N)CCC(=N)NC1 | 0.0 |
| CCC1(N)CN=C(N)C1 | 2.0 ± 0.6 |
| CCC1(N)CNC(=N)C1 | 3.9 ± 0.6 |
| N[C@]12CC[C@](N)(C1)NC2 | 7.3 ± 0.6 |
| N=C1CCC(N)(CN)C1 | 9.9 ± 0.6 |
| CCC1(N)CC(=N)CN1 | 12.8 ± 0.6 |
| CNC1(N)CCC(=N)C1 | 14.7 ± 0.6 |

| isomer | energy |
|---|---|
| C[C@H]1C[C@@](C)(C=S)[C]N1C | 0.0 |
| CCC(C)SC=C=C=NC | 2.8 ± 0.8 |
| CCC(C)N(C)C#CC=S | 3.5 ± 0.7 |
| C[C@H]1CC[C@@H](C2=CS2)N1C | 7.6 ± 0.7 |

| isomer | energy |
|---|---|
| C=CC(=C)C(=O)C#N | 0.0 |
| N#CC(=O)C1=CCC1 | 7.3 ± 0.6 |
| C=C=CCN=C=C=O | 62.0 ± 0.6 |

| isomer | energy |
|---|---|
| C[C@@H]1[C@@H](C)C(=O)C[C@H]1O | 0.0 |
| CC1=C(O)C[C@@H](O)[C@@H]1C | 10.1 ± 0.4 |
| C[C@@H]1[C@@H](C)C(O)=C[C@H]1O | 10.3 ± 0.4 |
| CCC(C)C(=O)CC=O | 10.5 ± 0.4 |
| C=C(O)[C@H](C)[C@@H](C)C=O | 19.8 ± 0.4 |
| C[C@H]1[C@H]2C[C@](O)(O2)[C@@H]1C | 24.6 ± 0.4 |
| C=CC(O)C/C(O)=C\C | 30.0 ± 0.4 |

| isomer | energy |
|---|---|
| C/C=C(\C)CC(=O)F | 0.0 |
| C=C(C)/C(C)=C(\O)F | 20.7 ± 0.6 |
| CC1=C(C)C(O)(F)C1 | 21.1 ± 0.6 |

| isomer | energy |
|---|---|
| NC(=O)c1[c-][n+]#ccn1 | 0.0 |
| N/N=C/C1=NC1=C=C=O | 19.6 ± 2.1 |
| NN1C=C2N=C2C1=C=O | 64.5 ± 2.1 |

| isomer | energy |
|---|---|
| C[C@H]1CCC[C@@H](O)C1=O | 0.0 |
| C[C@H]1CCC[C@H](O)C1=O | 1.8 ± 0.4 |
| C[C@H]1C[C@H](C)[C@H](O)C1=O | 5.2 ± 0.4 |
| C[C@H]1C[C@@H](C)/C(=C/O)O1 | 20.8 ± 0.4 |
| C[C@H]1C[C@H](C)/C(=C/O)O1 | 21.5 ± 0.4 |
| C=CCC(C)/C(O)=C/O | 34.6 ± 0.4 |
| C=CCC(O)/C(O)=C/C | 34.9 ± 0.4 |

| isomer | energy |
|---|---|
| C/C=N/C(CC)CSC | 0.0 |
| C=CNC(CC)CSC | 4.4 ± 0.6 |
| C/C=[NH+]\[C-](CC)CSC | 36.0 ± 0.6 |

| isomer | energy |
|---|---|
| C=NC1=NC(C)(O)NS1 | 0.0 |
| C=N/C(=N/C(C)=O)SN | 1.5 ± 0.6 |
| CC(=O)N1CN=C1SN | 5.2 ± 0.6 |

| isomer | energy |
|---|---|
| CNN1CN=C(N)CS1 | 0.0 |
| CNN1CNC(=N)CS1 | 0.7 ± 0.6 |
| CNN1CNC(N)=CS1 | 6.5 ± 0.6 |
| CNN(CN=C=N)SC | 19.6 ± 0.6 |
| C[NH+]1CC(=N)NCN1[S-] | 25.1 ± 0.6 |